Calculated relative energies of isomers, kcal/mol (gas phase, electronic energies; best shapes found; from a machine-learned potential, ±0.5 kcal/mol)

isomer,energy
C=CC(O)OC(=O)CCCO,0.0
O=C(CCCO)OC/C=C/O,4.2
C=C[C@H](O)O[C@@]1(O)CCCO1,7.3
C[C@H]1O/C(=C\CCO)O[C@H]1O,10.4

---

isomer,energy
CC(F)(F)/C=C\S,0.0
CC(F)(S)/C=C\F,11.3
C[C@@]1(F)[C@@H](F)[C@H]1S,21.7